Loss of hydrogen cyanide: 6 computed examples (gas phase, no zero-point energy; closed-shell steps only)

barrier in kcal/mol
C=NOC(CCO)=C(C)C>>C#N.CC(C)C(=O)CCO  24.1 ± 0.7
C=NCN=C=C=CC>>C#N.C=NC=C=CC  43.3 ± 0.6
C=NC/C(C#CC)=C\CO>>C#N.C=C(C#CC)CCO  45.9 ± 0.7
CC1=C(Cl)COC1(Br)C#N>>C#N.Cc1c(Cl)coc1Br  55.7 ± 0.7
N#CP1CC=C1Cl>>C#N.ClC1=CC=P1  71.4 ± 0.6
CCCN(C=N)C(C)C>>C#N.CCCNC(C)C  92.4 ± 2.1